Loss of bromide, calculated reaction energy and barrier (gas phase, electronic energies; products in contact; closed-shell steps only; machine-learned potential, ±0.7 kcal/mol)

(reaction energy, barrier; kcal/mol)
CO[C@@]1(N)[C@@H](C)[C@@H]1Br → COC1([NH3+])C=C1C.[Br-]: +24.9, 77.4
CCC(C)(Br)CCN → C=C(CC)CC[NH3+].[Br-]: +6.8, 43.2
C[SiH](N)CC(Br)(Br)CCl → C[SiH]([NH3+])/C=C(\Br)CCl.[Br-]: +7.6, 57.6
CN1C=CCOC1(Br)NN → C[NH+]1C=CCO/C1=N\N.[Br-]: +33.9, 57.0